Isomers by computed energy, kcal/mol (gas phase, no zero-point energy; best shapes found; from a machine-learned potential, ±0.6 kcal/mol)

C[C@@H]1CC[C@H](O)C(=S)O1  0.0
C[C@@H]1CCC(=O)[C@H](S)O1  1.7
CC1CCC(O)=C(S)O1  5.0
C/C=C/CC(O)C(=O)S  6.6
CC(O)CCC(O)=C=S  29.0
CCC(C)OC(S)=C=O  30.1

CP(C)CNC(=O)C[Si](C)(C)C  0.0
CP(C)CN/C(O)=C/[Si](C)(C)C  24.1
CP(C)CNC[Si](C)(C)CC=O  31.0

C/C(O)=[N+](\[CH-]C#N)CN  0.0
C/C(O)=[N+](/[CH-]C#N)CN  3.8
C/C(O)=N\[C]/C=N/CN  23.1
CC1(O)N=C=CN1CN  31.4

C[C@@H]1N[C@H](F)C[C@H]1F  0.0
C[C@H](/N=C/F)[C@@H](C)F  10.8
C/C=N/C(F)CCF  14.1

CNC(=O)CC(C)=O  0.0
CNC(=O)CCC=O  6.0
C=CCOC(=O)NC  14.2
CNC(=O)/C=C/CO  18.5
CNC(=O)CC1CO1  28.5
C/N=C(/O)CC1CO1  44.0
C=C(NC)OCC=O  44.5

CP(C)(=O)CC(=O)NCCO  0.0
CP(C)(=O)CC1(O)NCCO1  14.3
CP1(C)(O)CC(=O)N1CCO  34.3

CC1OCc2conc2C1=O  0.0
CC1=C(O)c2nocc2CO1  3.3
C=C1OCC2=CONC2=C1O  32.8

COCCC(=O)NCSC  0.0
COC/C=C(/O)NCSC  25.4
COCC[C@@]1(O)N[C@H]1SC  36.6

CBC1(C)CCCC1=O  0.0
C=CCC(C)(BC)C=O  24.5
BC(C)(CC=C)C(C)=O  31.6
C=CCC(C)(C)C1=[O+][BH2-]1  34.8
C=CCC(C)([BH2-]C)C#[O+]  44.9

CC1CCNB(N)O1  0.0
CC1CCB(NN)O1  46.7
C/C=C/CB(O)NN  53.6
C/C=C\CB(O)NN  54.3
C=CCCB(O)NN  56.4
CC(=O)CCBNN  84.3
CCC(C)O/B=N/N  89.3